Lowest calculated barriers found (electronic energies, gas phase; relative to separate molecules; ±3 kJ/mol)

From CS/C(S)=N/Cl.FC1=CC1Cl
* CSC(=S)N(Cl)[C@@]1(F)C[C@H]1Cl, barrier 124 kJ/mol; ΔE -191 kJ/mol  (addition)
* CSC(=S)N(Cl)[C@@H]1[C@@H](F)[C@@H]1Cl, barrier 144 kJ/mol; ΔE -178 kJ/mol  (addition)
* CS[C@@H](S)N(Cl)[C@]1(F)C=C1Cl, barrier 169 kJ/mol; ΔE -33 kJ/mol  (addition)
* CS[C@@](S)(NCl)[C@@H]1C(F)=C1Cl, barrier 193 kJ/mol; ΔE -16 kJ/mol  (addition)